Calculated reactions, lowest barriers found (gas phase, electronic energies; reactants and products apart; closed-shell steps only)

**C1=CCC=C1.COCOCS(C)=O**

| product | barrier (kcal/mol) | reaction energy (kcal/mol) | kind |
|---|---|---|---|
| COCO[CH-][S+](C)OC1C=CCC1 | 63.4 ± 0.9 | +21.0 ± 0.9 | addition |

**C=[N+]=[N-].COCOC[SiH3]**

| product | barrier (kcal/mol) | reaction energy (kcal/mol) | kind |
|---|---|---|---|
| COCOC[SiH2]C.N#N | 29.9 ± 0.6 | -82.0 ± 0.6 |  |
| C=NN([SiH3])COCOC | 40.6 ± 0.6 | -32.4 ± 0.6 |  |
| COC(CN=N)OC[SiH3] | 63.0 ± 0.6 | -16.1 ± 0.6 | addition |

**C=[N+]=[N-].COCOC**

| product | barrier (kcal/mol) | reaction energy (kcal/mol) | kind |
|---|---|---|---|
| N#N.[CH2-][O+](C)COC | 30.6 ± 0.6 | +20.4 ± 0.6 | substitution at carbon |
| C/N=N\COCOC | 50.3 ± 2.1 | -7.9 ± 0.6 | addition |